Isomers by computed energy, kcal/mol (gas phase, electronic energies; best shapes found)

isomer,energy
C=C1SC1NC,0
C#CC(S)NC,17 ± 1
C#CC([S-])[NH2+]C,35 ± 1
C[NH+]1C=[C-]C1S,68 ± 1

isomer,energy
CC1(C)SC1(Br)C[SiH2]N,0
CS/C(C)=C(\Br)C[SiH2]N,7 ± 1
C=C(Br)C(C)([SiH2]N)SC,9 ± 1

isomer,energy
C=C(C)C1(C)OCCO1,0
C=CCC1(C)OCCO1,2 ± 1
CC1(C2CC2)OCCO1,8 ± 1
C=COC(C)(O)C1CC1,13 ± 1
C=C(OCCO)C1CC1,21 ± 1
CC(OCCO)=C1CC1,33 ± 1

isomer,energy
C1=C2NCN3CC23CO1,0
C=NC1=COCC12CN2,1 ± 1
C1N=C2[C@H]1OC[C@]21CN1,26 ± 1
C[N-]C1=COCC12C=[NH+]2,57 ± 2